Calculated reaction energies (gas phase, electronic energies; reactants and products apart; closed-shell steps only)

reaction, reaction energy (kcal/mol)
CC#C[C@@H]1C[C@H](F)O1>>C=CC#CC.O=CF  -3.0 ± 0.6
CC#C[C@@H]1C[C@H](F)O1>>CC#CC1C=CO1.F  27.0 ± 0.6
CC#C[C@@H]1C[C@H](F)O1>>C=C=C=CCC(O)F  -1.7 ± 0.6
CC#C[C@@H]1C[C@H](F)O1>>CC(F)=C=CCC=O  -8.6 ± 0.6
CC#C[C@@H]1C[C@H](F)O1>>C=CF.CC#CC=O  15.6 ± 0.6
C=C1CC1OCCC>>CC1=CC1.CCC=O  13.8 ± 0.3
C=C1CC1OCCC>>C=C(C=O)CCCC  -42.4 ± 0.3
C=C1CC1OCCC>>C=C=CCOCCC  -6.3 ± 0.3
C=C1CC1OCCC>>C=C1C=C1.CCCO  32.8 ± 0.3
C=C1CC1OCCC>>C=CC(=C)OCCC  -27.5 ± 0.3
CC/C=C(\C)C1(C)N=C1O>>CCC/C(C)=C(\C)N=C=O  -45.1 ± 0.7
CC/C=C(\C)C1(C)N=C1O>>CC/C=C(C)/C(C)=N\[C]O  7.0 ± 0.7
CC/C=C(\C)C1(C)N=C1O>>C=C(C(=N)O)/C(C)=C/CC  -28.6 ± 0.7
CC/C=C(\C)C1(C)N=C1O>>C/C=C\C(C)=C(\C)C(=N)O  -29.2 ± 0.7
CC(N)/N=C(\Cl)CF>>CC(N)N=C=CF.Cl  36.5 ± 0.6
C=CCC[C@@H](C)[C@@H](C)O>>C[C@@H]1CCCCO[C@@H]1C  -9.1 ± 0.4
C=CCC[C@@H](C)[C@@H](C)O>>C=CCCC(C)C=C.O  13.6 ± 0.4
C=CCC[C@@H](C)[C@@H](C)O>>C=CCC/C(C)=C\C.O  11.3 ± 0.4
C=CCC[C@@H](C)[C@@H](C)O>>C=CCCCC.CC=O  13.4 ± 0.4
C=CCC[C@@H](C)[C@@H](C)O>>C.C=CCCC(C)C=O  10.3 ± 0.4
C=CCC[C@@H](C)[C@@H](C)O>>C[C@@H]1CC[C@H]([C@@H](C)O)C1  -17.6 ± 0.4
C=CCC[C@@H](C)[C@@H](C)O>>CC(O)C1CCCCC1  -21.3 ± 0.4
C/C=C(F)\C(N)=N\O>>C=C/C(F)=C(/N)NO  17.3 ± 0.6
C/C=C(F)\C(N)=N\O>>C=C/C(F)=C(\[NH3+])[N-]O  61.0 ± 0.6
C/C=C(F)\C(N)=N\O>>CC#C/C(N)=N/O.F  23.7 ± 0.6
C/C=C(F)\C(N)=N\O>>C/C=C(/F)C(=N)NO  10.8 ± 0.6
C[C@@]12C[C@@H](C=C1N)[C@H]2N>>C[C@@]1(C=N)CC=C[C@H]1N  -17.6 ± 0.6
C[C@@]12C[C@@H](C=C1N)[C@H]2N>>C[C@@]12C[C@@H](CC1=N)[C@H]2N  -15.4 ± 0.7
CC1=C([SiH3])P1.NCCNN>>C[C-]1PC1([SiH3])[NH2+]NCCN  27.9 ± 0.7
CC1=C([SiH3])P1.NCCNN>>C[C@@H]([PH]#C[SiH3])[C@H](CN)NN  12.1 ± 0.7